[R]c1ccc(O)[nH]1 ([1,5] hydrogen shift): calculated barriers for 5 substituents R (gas phase, no zero-point energy; lowest routes found; ±0.02 eV)

R = allyl: C=CCc1ccc(O)[nH]1 → C=CCC1=NC(O)C=C1

barrier, reaction energy (eV)
H: 2.18, 0.71
ethyl: 2.24, 0.56
cyanomethyl: 2.25, 0.63
allyl: 2.31, 0.61
aminomethyl: 2.32, 0.62